Loss of hydrogen, calculated barrier and reaction energy (electronic energies, gas phase; products apart; closed-shell steps only)

barrier, reaction energy in kJ/mol
- C[BH2-]C=C=[NH2+] → CBC#CN.[H][H]: 95 ± 2, -19 ± 1
- [BH3-]C(C=[OH+])SC → B/C(=C/O)SC.[H][H]: 115 ± 2, 5 ± 2
- N/C(O)=N/CO → NC(=O)/N=C/O.[H][H]: 195 ± 2, 42 ± 2
- CC/C(=C\O)OC(C)N → C/C=C(\C=O)OC(C)N.[H][H]: 288 ± 3, 105 ± 3
- CC(C)C1CNSC1 → CC(C)C1[CH-][S+]=NC1.[H][H]: 338 ± 2, 221 ± 2
- CCS → CC=S.[H][H]: 353 ± 1, 143 ± 1
- FCCC[SiH3] → FC1CC[SiH2]1.[H][H]: 370 ± 2, 144 ± 1
- C=C[SiH2]N → N[SiH]1C=C1.[H][H]: 375 ± 1, 194 ± 1
- O=CCCCCO → O=CCCCC=O.[H][H]: 386 ± 1, 94 ± 1
- COCNC=N → COCN=C=N.[H][H]: 410 ± 2, 140 ± 2